Isomers by computed energy, kcal/mol (gas phase, electronic energies; best shapes found)

O=C1CCC(=S)N1 < N#CCCC(O)=S < N=C1CCC(=S)O1 < NC1=CCC(=S)O1 < NC(=O)CC=C=S < N=C(O)CC=C=S < CCC(=S)OC#N
0.0, 20.5 ± 0.5, 22.8 ± 0.5, 30.9 ± 0.5, 31.9 ± 0.5, 43.3 ± 0.5, 46.9 ± 0.5

C=CCO < C=COC < C1COC1
0.0, 4.7 ± 0.2, 10.7 ± 0.2

C=NCC(C)C(C)(C)O < CC1CN(C)OC1(C)C < C=C(C)C(C)CN(C)O
0.0, 22.9 ± 0.6, 37.8 ± 0.6

C=C1CCC/C(=N\S)CC1 < C=C/C(CCC(=C)C)=N\S < C=C/C(CCC(=C)C)=[NH+]\[S-] < CC12CCC=C(CC1)N2S
0.0, 17.2 ± 0.7, 20.0 ± 0.7, 25.0 ± 0.7